Loss of hydrogen chloride: 13 computed examples (gas phase, no zero-point energy; products apart; closed-shell steps only)

barrier, reaction energy in kcal/mol
ClCC1CO1 | C=C1CO1.Cl | 76.4 ± 0.4 | 24.5 ± 0.3
NC(Cl)CCCS | Cl.N/C=C\CCS | 76.5 ± 0.5 | 17.8 ± 0.5
C=C(O)S/C(=C\C)C(O)([SiH3])Cl | C=C(O)S/C(=C\C)C(=O)[SiH3].Cl | 22.8 ± 0.8 | 5.9 ± 0.8
ClCC1CO1 | C1[C@@H]2O[C@H]12.Cl | 72.6 ± 0.4 | 51.2 ± 0.3
C=C(Cl)/N=C/C/C(C)=N\C | C#C/N=C/C/C(C)=N\C.Cl | 53.9 ± 0.7 | 37.4 ± 0.7
CC1=NCC1([SiH3])Cl | CC1=NCC1=[SiH2].Cl | 70.3 ± 0.5 | 34.7 ± 0.5
CO[C@@]1(C)[C@H](Cl)[C@]1(C)N | CO/C(C)=C/C(C)=N.Cl | 27.7 ± 0.7 | -1.1 ± 0.6
COC(C)C#CCCl | C=C=C=C(C)OC.Cl | 56.4 ± 0.6 | 15.9 ± 0.6
C=CC[C@@H](CC)[C@](O)(Cl)CO | C=CCC(CC)C(=O)CO.Cl | 29.1 ± 0.8 | 6.8 ± 0.8
CSC(O)C(=N)Cl | CSC(O)C#N.Cl | 44.2 ± 0.5 | 9.2 ± 0.5
C[C@@H](N)[C@](O)(Cl)CBr | CC(N)C(=O)CBr.Cl | 38.4 ± 0.6 | 13.9 ± 0.6
C/N=C(/C#N)SC(C)Cl | C=CS/C(C#N)=N\C.Cl | 53.6 ± 0.7 | 18.4 ± 0.6
C=C1CNCC(Cl)C1 | C=C1C=CCNC1.Cl | 54.4 ± 0.6 | 16.7 ± 0.6